Calculated relative energies of isomers, kJ/mol (electronic energies, gas phase; best shapes found; machine-learned potential, ±3 kJ/mol)

isomer,energy
C=C(C)NC(=S)Nc1ccncc1,0
C=C1CSC(Nc2ccncc2)N1,26
C=C(C)N/C(S)=N\c1ccncc1,48
CC(C)=[NH+]/C([S-])=N/c1ccncc1,61
C=C(C)[NH2+]/C([S-])=N/c1ccncc1,107

isomer,energy
C=CNC(=S)NC(C)(C)C,0
C=C/N=C(\[S-])[NH2+]C(C)(C)C,86
C/C=[NH+]\C([S-])=N\C(C)(C)C,97
C=C[NH2+]/C([S-])=N/C(C)(C)C,128

isomer,energy
COC(=O)NC(=S)N[SiH3],0
COC(=O)/N=C(/S)N[SiH3],74
CO/C(O)=N\C(=S)N[SiH3],109
COC1(O)NC(=S)N1[SiH3],162

isomer,energy
CC#[N+]C(C)(C)C,0
C[N+]#CC(C)(C)C,22
CC#[N+]CC(C)C,24
CC1=[N+](C)C1(C)C,112

isomer,energy
C=C=C[C@H]1OCNC[C@]1(C)N,0
C=C=C[C@@H](O)[C@@](C)(N)CN=C,41
C#C[C@H]1OCNC[C@]1(C)NC,45
C#C/C=C\C(C)(N)CNCO,58
C=C=C=CC(C)(N)CNCO,86

isomer,energy
C/N=C1\C(=O)CN=C1Br,0
C=NC1(Br)C(=C=O)N1C,237
C=NC(Br)(C#CO)N=C,253